Isomers by computed energy, eV (gas phase, no zero-point energy; best shapes found; machine-learned potential, ±0.03 eV)

| isomer | energy |
|---|---|
| C/N=C(/C(C)=O)C(O)OC | 0.00 |
| CO[C@@H]1OC(=O)[C@H]1N(C)C | 0.10 |
| COC(O)C(=C=O)N(C)C | 0.90 |
| C=[N+](C)/C(=C/[O-])C(O)OC | 1.30 |